Calculated relative energies of isomers, kJ/mol (gas phase, no zero-point energy; best shapes found)

C[Si](C)(C)C1(O)CCCC1  0
C[Si](C)(C)C1CCCCO1  16 ± 3
C[C@H]1CC[C@H]([Si](C)(C)C)O1  16 ± 3
C[Si]1(C)CCCCCC1O  26 ± 3
C=CCCC(O)[Si](C)(C)C  72 ± 3
C[C@H]1C[C@@H]1[C@@H](O)[Si](C)(C)C  84 ± 3
C[Si](C)(C)C(O)CC1CC1  95 ± 3

NC1=CCSC1  0
C=C(N)CC=S  71 ± 2
N[C@]12CS[C@H]1C2  122 ± 2
NC1(CS)C=C1  221 ± 2

CC/C=C(/O)C=O  0
C/C=C/C(O)=C/O  33 ± 1
CC(C=C=O)CO  38 ± 1
C[C@H]1C=C(O)[C@@H]1O  81 ± 1
C[C@H]1C[C@]2(O)O[C@H]12  124 ± 1

NC(=O)CCO  0
N=C(O)CCO  57 ± 2
N/C(O)=C/CO  94 ± 2
N/C(O)=C\CO  106 ± 2
NC1(O)CCO1  112 ± 2